Lowest calculated barriers found (gas phase, electronic energies; closed-shell steps only; from a machine-learned potential, ±0.6 kcal/mol)

From CC#CCC(=C=O)CCl
→ C=C=C(C)OC#CCCl: activation energy 59.9 kcal/mol, ΔE 42.4 kcal/mol  ([3,3] sigmatropic shift)
→ C=C=C1CC1(C=O)CCl: activation energy 71.9 kcal/mol, ΔE 14.7 kcal/mol
→ CC#CC[C@H]1C(=O)[C@H]1Cl: activation energy 78.2 kcal/mol, ΔE 23.2 kcal/mol